Computed reactant, transition state and product (gas phase, electronic energies; ±1.4 kJ/mol)

C/C=C/C(C)(C)C.C[O-] → CO.[CH2-]/C=C/C(C)(C)C (hydrogen transfer between molecules)

Reactant (Å):
C -0.69 -0.53 -0.05
C -0.05 -0.23 1.09
C -0.59 0.62 2.19
C -0.15 -1.33 -1.21
C -0.14 -0.44 -2.46
C 1.26 -1.85 -0.95
C -1.08 -2.52 -1.47
H -1.70 -0.15 -0.19
H 0.96 -0.58 1.23
H 0.12 1.47 2.38
H -1.59 0.99 1.95
H -0.64 0.05 3.12
H -1.14 -0.07 -2.67
H 0.52 0.42 -2.30
H 0.22 -1.00 -3.33
H 1.29 -2.50 -0.08
H 1.95 -1.03 -0.79
H 1.61 -2.43 -1.81
H -0.76 -3.09 -2.34
H -1.09 -3.19 -0.61
H -2.10 -2.18 -1.64
C 0.88 3.83 2.01
O 1.43 2.75 2.61
H 1.46 4.24 1.15
H 0.73 4.71 2.69
H -0.15 3.65 1.58

Transition state (Å), 28 kJ/mol above it:
C -0.34 -0.56 0.10
C 0.27 -0.27 1.27
C -0.23 0.57 2.34
C 0.27 -1.28 -1.09
C 0.78 -0.26 -2.11
C 1.42 -2.19 -0.69
C -0.81 -2.13 -1.76
H -1.34 -0.17 -0.07
H 1.28 -0.64 1.40
H 0.14 1.88 2.09
H -1.32 0.60 2.38
H 0.17 0.29 3.32
H -0.02 0.41 -2.42
H 1.57 0.35 -1.67
H 1.18 -0.75 -3.01
H 1.10 -2.92 0.05
H 2.25 -1.62 -0.26
H 1.80 -2.72 -1.56
H -0.42 -2.63 -2.65
H -1.19 -2.88 -1.07
H -1.66 -1.50 -2.06
C -0.89 3.61 1.50
O 0.34 3.08 1.85
H -1.10 3.55 0.42
H -0.97 4.68 1.77
H -1.73 3.10 2.00

Product (Å), at 8 kJ/mol:
C -0.57 -0.49 0.25
C 0.05 -0.45 1.48
C -0.34 0.21 2.67
C -0.00 -1.07 -1.02
C 0.30 0.05 -2.03
C 1.28 -1.86 -0.79
C -1.03 -2.01 -1.67
H -1.53 0.01 0.14
H 1.01 -0.96 1.55
H 0.54 1.91 2.38
H -1.37 0.57 2.76
H 0.11 -0.13 3.60
H -0.60 0.64 -2.22
H 1.06 0.72 -1.62
H 0.66 -0.35 -2.99
H 1.12 -2.67 -0.08
H 2.07 -1.22 -0.38
H 1.64 -2.28 -1.73
H -0.67 -2.40 -2.63
H -1.24 -2.85 -1.00
H -1.97 -1.48 -1.84
C -0.02 3.15 1.01
O 0.82 2.83 2.09
H 0.15 2.50 0.15
H 0.17 4.19 0.72
H -1.08 3.07 1.28

Bond lengths, start to saddle to product (Å; atoms in order): C3-H10 1.12, 1.39, 1.94; H10-O23 1.85, 1.24, 1.00


C#C/C=C(\C)C=C → C#CC1CC=C1C (ring closure (ring of 4))

Reactant (Å):
C 0.95 0.23 0.41
C -0.27 0.10 -0.14
C -1.48 -0.31 0.66
C 1.25 -0.04 1.77
C 1.54 -0.25 2.93
C -0.49 0.37 -1.56
C 0.37 0.07 -2.54
H 1.77 0.58 -0.21
H -1.26 -0.37 1.72
H -1.85 -1.27 0.32
H -2.29 0.42 0.50
H 1.79 -0.45 3.94
H -1.45 0.81 -1.82
H 1.31 -0.43 -2.33
H 0.15 0.30 -3.57

Transition state (Å), 176 kJ/mol above it:
C 0.76 0.44 0.11
C -0.65 0.23 -0.16
C -1.72 0.05 0.86
C 1.42 -0.19 1.21
C 1.98 -0.76 2.12
C -0.70 0.20 -1.53
C 0.64 -0.09 -1.95
H 1.21 1.35 -0.24
H -1.32 0.18 1.87
H -2.17 -0.94 0.79
H -2.51 0.79 0.72
H 2.47 -1.25 2.92
H -1.53 0.42 -2.18
H 1.08 -1.02 -1.63
H 1.08 0.35 -2.84

Product (Å), at 48 kJ/mol:
C 0.77 0.40 -0.07
C -0.75 0.25 -0.14
C -1.79 0.46 0.90
C 1.45 -0.47 0.88
C 1.99 -1.21 1.67
C -0.73 -0.10 -1.44
C 0.77 -0.05 -1.57
H 1.10 1.43 0.07
H -1.32 0.69 1.86
H -2.40 -0.43 1.04
H -2.45 1.28 0.64
H 2.47 -1.86 2.36
H -1.51 -0.34 -2.15
H 1.26 -1.00 -1.74
H 1.18 0.70 -2.25

Bond lengths, start to saddle to product (Å; atoms in order): C1-C7 3.01, 2.13, 1.57